Loss of nitrogen, calculated (gas phase, no zero-point energy; products apart; from a machine-learned potential)

barrier, reaction energy in kcal/mol
OC12N=NCN1N2 → C=NC(=N)O.N#N: 40.5 ± 2.1, -76.8 ± 0.5
C=C(C)C(N=N)(NC)OF → C=C(C)C(O)(F)NC.N#N: 12.3 ± 0.7, -138.7 ± 0.7
CC1CN=NO1 → CC(C)=O.N#N: 25.1 ± 0.4, -66.2 ± 0.4
CC/C(N)=C(/P)N=N → CCC(N)=C=[PH3].N#N: 44.7 ± 0.6, 6.7 ± 0.6